Calculated reactions (gas phase, electronic energies; ±3 kJ/mol)

C[C@H](O)[C@H:1]1[O:2][C:3](=O)[O:4][C@H:5](N)[S:6]1>>CC(O)[CH:1]=[S:6].N[CH:5]=[O:4].O=[C:3]=[O:2]
broken C1-O2, C3-O4, C5-S6
activation energy 139 kJ/mol

C[C@H](O)[C@H]1O[C:1](=O)[O:2][C@H:3](N)S1>>C[C@H](O)[C@@H](O[CH:1]=O)S[C:3](N)=[O:2]
broken C1-O2, C3-H4; formed C1-H4
activation energy 269 kJ/mol

C[C@H:1]([OH:2])[C@H:3]1OC(=O)O[C@H](N)S1>>C/[CH:1]=[C:3]1/OC(=O)OC(N)S1.[OH2:2]
broken C1-O2, C3-H4; formed O2-H4
activation energy 318 kJ/mol